Easiest reactions found, calculated (electronic energies, gas phase; products apart, ions in contact)

S[C@]1(Br)C[C@H](Cl)O1
- Br.S=C1CC(Cl)O1: Ea = 28.0 ± 0.5 kcal/mol, energy change 4.8 ± 0.6 kcal/mol  (loss of hydrogen bromide)
- OC(Cl)CC(=S)Br: Ea = 40.9 ± 0.5 kcal/mol, energy change -12.6 ± 0.5 kcal/mol
- O=CCC(=[SH+])Br.[Cl-]: Ea = 42.3 ± 0.5 kcal/mol, energy change 33.6 ± 0.5 kcal/mol  (loss of chloride)
- C=C(S)Br.O=CCl: Ea = 48.8 ± 0.5 kcal/mol, energy change 5.9 ± 0.5 kcal/mol  (retro-[2+2] cycloaddition)
- C=CCl.O=C(S)Br: Ea = 51.9 ± 0.5 kcal/mol, energy change -1.8 ± 0.5 kcal/mol  (retro-[2+2] cycloaddition)

* * *

CCC(C)SN=C=S
- CCC(C)=S.N#CS: Ea = 39.7 ± 0.6 kcal/mol, energy change 16.7 ± 0.6 kcal/mol
- C=CCC.S=C=NS: Ea = 60.6 ± 0.6 kcal/mol, energy change 29.9 ± 0.6 kcal/mol
- C=CCC.S=CN=S: Ea = 70.5 ± 2.1 kcal/mol, energy change 62.4 ± 2.1 kcal/mol
- C[C@H]1C(S)=NS[C@H]1C: Ea = 72.4 ± 0.6 kcal/mol, energy change -5.3 ± 0.6 kcal/mol